Loss of hydrogen fluoride, calculated barrier and reaction energy (gas phase, no zero-point energy; products apart; closed-shell steps only; from a machine-learned potential, ±0.7 kcal/mol)

barrier, reaction energy in kcal/mol
- FCCN1C=CC1 → C=CN1C=CC1.F: 65.6, 10.6
- CC[C@@H]1CNC[C@@]1(F)NC → CCC1CNC/C1=N/C.F: 38.0, 14.0
- CCN(CC)C(=N)CCF → C=CC(=N)N(CC)CC.F: 62.2, 11.8
- N[C@@H](F)COC1=N[SiH2]C[C@H]1F → F.N=CCOC1=N[SiH2]CC1F: 44.7, 17.5
- CC1(F)CCCO/C1=C\S → CC1=C(C=S)OCCC1.F: 58.5, 11.6
- C=C(C)C(=O)C(C)(F)Cl → C=C(C)C(=O)C(=C)Cl.F: 65.5, 16.0
- O=C1CC=CC(F)(Br)C1 → F.O=C1C=C(Br)C=CC1: 55.9, 7.4
- CCC1(F)CCC[SiH2]1 → CCC1=CCC[SiH2]1.F: 52.4, 8.5
- C[C@@H]1[C@@H]2C[C@H]1N[C@@H]2F → C[C@@H]1[C@H]2C=N[C@@H]1C2.F: 43.7, 18.3
- C=C(C)C(C)(F)NO → C=C(C)/C(C)=N/O.F: 46.5, 0.7
- C[C@@H](F)C[C@@]1(F)CNS1 → C/C=C/C1(F)CNS1.F: 60.7, 14.6
- NNC1=CCCC1(F)SF → F.NNC1=C(SF)CC=C1: 55.4, 3.9
- COCC(C)CF → C=C(C)COC.F: 63.4, 12.1
- NC(=S)[C@@](O)(F)[C@@H]1CCO1 → F.NC(=S)/C(O)=C1/CCO1: 59.8, 12.5
- NC(=S)[C@@](O)(F)[C@@H]1CCO1 → F.NC(=S)C(=O)C1CCO1: 45.6, 13.4